Calculated relative energies of isomers, kJ/mol (gas phase, electronic energies; best shapes found; ±3 kJ/mol)

| isomer | energy |
|---|---|
| CB1C[C@@H](CF)N[C@H]1C | 0 |
| CB1[C@H](C)N[C@@H](C)[C@@H]1F | 18 |
| C/C=N/C(C)B(C)CF | 52 |
| C[BH-]1CC=[NH+]C(C)C1F | 65 |
| CC1[NH2+]C2C[B-]2(C)C1F | 122 |

| isomer | energy |
|---|---|
| N#Cc1ccc(/C=C\[O-])cc1 | 0 |
| N#Cc1ccc(/C=[C-]\O)cc1 | 188 |
| N#CC1=CC2OC=CC2=C[CH-]1 | 194 |
| N#Cc1[c-]cc(/C=C\O)cc1 | 210 |
| [CH-]=COc1ccc(C#N)cc1 | 294 |